Calculated reaction energies (gas phase, electronic energies; products apart; ±2 kJ/mol)

From NC1COC=CN1

| product | reaction energy (kJ/mol) |
|---|---|
| C1=COCC=N1.N | 60 |
| NC1=[NH+][CH-]COC1 | 146 |
| N=CCO/C=C\N | 67 |